Computed reactant, transition state and product (gas phase, electronic energies; ±0.7 kcal/mol)

CCC(Br)C(C)(C)CC → Br.C/C=C/C(C)(C)CC (loss of hydrogen bromide)

26
reactant, positions in Å
C -1.39 -2.38 1.23
C -1.08 -0.91 0.98
C 0.37 -0.67 0.58
Br 1.44 -0.92 2.23
C 0.68 0.67 -0.11
C 2.17 1.00 -0.07
C -0.09 1.82 0.54
C 0.34 0.56 -1.62
C -1.07 0.17 -2.06
H -1.19 -2.98 0.34
H -2.44 -2.51 1.50
H -0.78 -2.78 2.04
H -1.30 -0.33 1.87
H -1.73 -0.54 0.19
H 0.74 -1.48 -0.05
H 2.49 1.25 0.94
H 2.77 0.16 -0.41
H 2.37 1.85 -0.72
H 0.19 2.76 0.07
H -1.17 1.71 0.44
H 0.15 1.89 1.60
H 0.57 1.53 -2.05
H 1.04 -0.15 -2.06
H -1.83 0.80 -1.59
H -1.30 -0.87 -1.84
H -1.16 0.30 -3.13

26
transition state, 45 kcal/mol above the reactant
C -1.42 -2.44 1.01
C -1.03 -0.98 0.91
C 0.23 -0.62 0.42
Br 1.10 -0.40 3.17
C 0.62 0.68 -0.16
C 2.10 0.96 0.07
C -0.22 1.84 0.37
C 0.41 0.47 -1.69
C -1.01 0.22 -2.18
H -1.76 -2.82 0.04
H -2.22 -2.58 1.73
H -0.57 -3.04 1.33
H -0.54 -0.68 1.97
H -1.83 -0.27 0.75
H 0.99 -1.40 0.40
H 2.30 1.11 1.13
H 2.71 0.13 -0.28
H 2.39 1.85 -0.49
H 0.11 2.76 -0.12
H -1.28 1.73 0.18
H -0.06 1.95 1.44
H 0.80 1.38 -2.15
H 1.07 -0.34 -2.03
H -1.69 1.02 -1.89
H -1.41 -0.72 -1.80
H -1.02 0.16 -3.27

26
product, 12 kcal/mol relative to the reactant
C -1.33 -2.46 1.29
C -1.01 -1.08 0.83
C 0.12 -0.74 0.20
Br 0.78 -0.32 3.94
C 0.50 0.63 -0.33
C 1.92 0.95 0.15
C -0.44 1.72 0.16
C 0.52 0.56 -1.87
C -0.83 0.33 -2.53
H -2.22 -2.84 0.79
H -1.55 -2.48 2.36
H -0.51 -3.14 1.10
H 0.35 -0.53 2.60
H -1.75 -0.31 1.04
H 0.85 -1.52 -0.00
H 1.97 0.99 1.24
H 2.62 0.19 -0.20
H 2.24 1.91 -0.25
H -0.15 2.68 -0.28
H -1.48 1.54 -0.13
H -0.40 1.82 1.24
H 0.95 1.50 -2.23
H 1.21 -0.23 -2.16
H -1.51 1.17 -2.37
H -1.31 -0.56 -2.13
H -0.72 0.20 -3.60

Bond lengths, start to saddle to product (Å; atoms in order): C2–H13 1.09, 1.20, 2.29; C3–Br4 1.98, 2.90, 3.83; Br4–H13 2.83, 2.05, 1.43